[3+2] cycloaddition, calculated barrier and reaction energy (gas phase, electronic energies; relative to separate molecules; closed-shell steps only; ±0.8 kcal/mol)

(barrier, reaction energy; kcal/mol)
C=CCOP(=O)(O)O.C=[N+](C)[O-] → CN1CCC(COP(=O)(O)O)O1: 9.7, -37.3
C=CCOP(=O)(O)O.C=[N+](C)[O-] → C=CCOP1(O)(O)OCN(C)O1: 19.9, -2.4
C=[N+](C)[O-].COP(=O)(O)O → COP1(O)(O)OCN(C)O1: 21.5, -1.7
O=CCOP(=O)(O)O.O=[O+][O-] → O=P(O)(O)OCC1OOOO1: 23.2, 9.5
COP(=O)(O)O.O=[O+][O-] → COP1(O)(O)OOOO1: 29.4, 22.2
O=P(O)(O)OCBr.O=[O+][O-] → OP1(O)(OCBr)OOOO1: 31.2, 23.3
O=P(O)(O)OCc1ccccc1.O=[O+][O-] → OP1(O)(OCc2ccccc2)OOOO1: 31.6, 23.8
CN=[N+]=[N-].COP(=O)(O)O → COP1(O)(O)ON=NN1C: 36.2, 24.1
CS(=O)(=O)COP(=O)(O)O.[N-]=[N+]=N → CS(=O)(=O)COP1(O)(O)NN=NO1: 40.2, 27.6
C#[N+][O-].C=CCOP(=O)(O)O → C=CCOP1(O)(O)C=NOO1: 59.6, 52.8